Calculated start, saddle point and product (gas phase, electronic energies; machine-learned potential, ±2 kJ/mol)

O=C(O)[C@H]1C[C@@]1(F)S → F.O=C(O)C1CC1=S (loss of hydrogen fluoride)

Start (Å)
O -0.96 -0.91 -1.65
C -0.96 0.13 -1.05
O -1.36 1.29 -1.60
C -0.52 0.32 0.35
C -0.14 -0.91 1.14
C 0.91 0.05 0.73
F 1.36 0.88 1.72
S 2.17 -0.44 -0.41
H -1.62 1.09 -2.51
H -0.96 1.15 0.87
H -0.20 -1.85 0.60
H -0.38 -0.92 2.19
H 2.31 0.76 -0.98

Saddle point (Å), 222 kJ/mol above the start
O -1.13 -1.06 -1.63
C -1.14 0.02 -1.11
O -1.73 1.10 -1.63
C -0.49 0.33 0.19
C -0.03 -0.84 1.06
C 0.94 -0.07 0.30
F 1.68 1.07 1.36
S 2.30 -0.26 -0.71
H -2.10 0.83 -2.48
H -0.79 1.24 0.68
H -0.23 -1.83 0.67
H -0.09 -0.71 2.13
H 2.47 0.81 0.58

Product (Å), 59 kJ/mol from the start
O -1.41 -1.20 -1.65
C -1.24 -0.10 -1.20
O -1.81 1.01 -1.69
C -0.36 0.22 -0.04
C 0.07 -0.97 0.84
C 1.01 -0.35 -0.08
F 1.65 1.68 2.10
S 2.47 -0.27 -0.73
H -2.35 0.72 -2.44
H -0.47 1.19 0.41
H -0.34 -1.93 0.55
H 0.19 -0.77 1.90
H 2.23 1.39 1.44

Changing bonds at start, saddle and product (Å; atoms numbered as listed): C6–F7 1.37, 1.72, 3.04; S8–H13 1.34, 1.69, 2.74; F7–H13 2.87, 1.14, 0.92